Calculated reaction path (electronic energies, gas phase; machine-learned potential, ±2 kJ/mol)

CC(=N)C(C)([SiH3])Cl → C/C(Cl)=C(/C)N[SiH3] ([1,3] shift of a group)

17
reactant, positions in Å
C 1.793 -0.414 1.243
C 0.348 -0.598 0.883
N -0.441 -1.076 1.763
C -0.108 -0.152 -0.497
C -1.463 -0.711 -0.907
Si -0.127 1.742 -0.652
Cl 1.108 -0.702 -1.730
H 2.150 0.580 0.975
H 1.907 -0.573 2.310
H 2.410 -1.130 0.701
H -1.386 -1.177 1.402
H -2.256 -0.298 -0.281
H -1.474 -1.798 -0.822
H -1.680 -0.443 -1.938
H -1.088 2.272 0.337
H 1.212 2.302 -0.408
H -0.580 2.063 -2.016

17
transition state, 184 kJ/mol above the reactant
C 1.928 -0.331 0.769
C 0.430 -0.371 0.580
N -0.304 -0.027 1.674
C -0.125 -0.583 -0.694
C -1.539 -0.987 -0.980
Si -0.171 1.559 0.139
Cl 0.943 -0.852 -2.041
H 2.449 0.179 -0.038
H 2.143 0.141 1.722
H 2.288 -1.360 0.788
H -1.282 -0.278 1.538
H -2.201 -0.768 -0.145
H -1.580 -2.060 -1.177
H -1.916 -0.470 -1.860
H -1.634 1.661 0.149
H 0.546 2.395 1.115
H 0.351 2.036 -1.175

17
product, -50 kJ/mol relative to the reactant
C 1.829 0.149 -0.012
C 0.400 -0.268 -0.143
N -0.527 0.716 0.226
C -0.011 -1.465 -0.593
C -1.433 -1.905 -0.729
Si -0.235 2.196 1.061
Cl 1.146 -2.640 -1.156
H 2.059 0.944 -0.725
H 2.024 0.537 0.990
H 2.503 -0.682 -0.189
H -1.485 0.496 0.011
H -2.073 -1.407 0.000
H -1.512 -2.976 -0.553
H -1.825 -1.703 -1.729
H -1.565 2.811 1.202
H 0.367 1.988 2.394
H 0.662 3.093 0.309

Changing bonds at start, saddle and product (Å; atoms numbered as listed): C4-Si6 1.90, 2.30, 4.02; N3-Si6 3.73, 2.21, 1.72


[O+]#C[B-]1=CCC1 → C#[B-]C#[O+].C=C (retro-[2+2] cycloaddition)

11
reactant, positions in Å
O -1.669 2.330 1.939
C -1.123 1.581 1.275
B -0.387 0.582 0.458
C -0.252 0.091 -1.058
C 0.769 -0.936 -0.455
C 0.578 -0.398 0.947
H 0.194 0.783 -1.769
H -1.123 -0.375 -1.513
H 1.784 -0.834 -0.844
H 0.468 -1.980 -0.576
H 1.049 -0.729 1.861

11
transition state, 281 kJ/mol above the reactant
O -2.134 2.533 2.056
C -1.366 1.713 1.777
B -0.403 0.700 1.517
C 0.014 -0.220 -1.752
C 0.759 -0.829 -0.751
C 0.472 -0.254 1.065
H 0.334 0.712 -2.193
H -0.980 -0.567 -1.993
H 1.816 -0.598 -0.724
H 0.520 -1.862 -0.527
H 1.196 -0.917 1.501

11
product, 173 kJ/mol relative to the reactant
O -2.276 2.763 2.579
C -1.489 1.942 2.439
B -0.509 0.920 2.264
C 0.099 -0.391 -2.297
C 0.892 -1.074 -1.476
C 0.399 -0.029 2.075
H 0.418 0.541 -2.742
H -0.892 -0.741 -2.542
H 1.883 -0.724 -1.226
H 0.573 -2.005 -1.027
H 1.130 -0.793 1.930

Changing bonds at start, saddle and product (Å; atoms numbered as listed): B3-C4 1.60, 3.42, 4.78; C5-C6 1.51, 1.93, 3.73


C/C(Br)=C\N(C)CN → C/N=C/C(C)Br.C=N

19
reactant, positions in Å
C -0.756 1.467 -1.649
C -0.399 1.677 -0.219
Br -0.239 3.496 0.303
C -0.189 0.740 0.705
N -0.239 -0.647 0.392
C -1.059 -1.351 1.370
C 1.121 -1.218 0.374
N 1.970 -0.733 -0.679
H -0.915 0.406 -1.823
H -1.662 2.020 -1.897
H 0.038 1.830 -2.301
H 0.054 1.024 1.730
H -0.658 -1.269 2.391
H -2.066 -0.942 1.364
H -1.110 -2.406 1.102
H 1.626 -1.034 1.333
H 0.999 -2.295 0.264
H 2.135 0.259 -0.576
H 1.525 -0.875 -1.576

19
transition state, 184 kJ/mol above the reactant
C -0.563 1.337 -1.720
C 0.011 1.470 -0.333
Br 0.413 3.285 0.152
C -0.444 0.664 0.732
N -0.675 -0.611 0.529
C -1.043 -1.376 1.712
C 1.286 -1.268 0.046
N 1.831 -0.322 -0.695
H -0.846 0.298 -1.881
H -1.451 1.960 -1.831
H 0.157 1.640 -2.478
H -0.391 1.066 1.749
H -0.700 -0.912 2.643
H -2.127 -1.478 1.755
H -0.623 -2.379 1.646
H 1.536 -1.290 1.099
H 0.913 -2.182 -0.392
H 1.236 0.740 -0.445
H 1.657 -0.489 -1.681

19
product, 36 kJ/mol relative to the reactant
C -0.622 1.323 -1.494
C 0.228 1.597 -0.280
Br 0.045 3.483 0.260
C -0.104 0.790 0.933
N -1.032 -0.067 0.932
C -1.248 -0.791 2.170
C 1.175 -2.049 -0.940
N 1.966 -1.064 -1.091
H -0.529 0.272 -1.759
H -1.668 1.532 -1.285
H -0.291 1.932 -2.330
H 0.514 0.983 1.815
H -0.569 -0.483 2.971
H -2.277 -0.639 2.493
H -1.124 -1.858 1.987
H 0.218 -1.871 -0.460
H 1.392 -3.066 -1.266
H 1.288 1.490 -0.493
H 2.818 -1.364 -1.557

Changing bonds at start, saddle and product (Å; atoms numbered as listed): N5-C7 1.48, 2.12, 3.51; N8-H18 1.01, 1.24, 2.71; C2-H18 2.93, 1.43, 1.09